[2+2] cycloaddition, calculated (gas phase, electronic energies; relative to the pair in contact)

reaction energy, barrier in kJ/mol
- C=C/C=C\[N+](=O)[O-].O=[N+]=O → C=C[C@H]1O[N+](=O)[C@H]1[N+](=O)[O-]: -21 ± 3, 64 ± 3
- C=CC.CC#[O+] → CC1=[O+]CC1C: -50 ± 1, 107 ± 1
- C=CC.C=[NH2+] → CC1C[NH2+]C1: -94 ± 1, 119 ± 1
- C=C(C)C.C=[NH2+] → CC1(C)C[NH2+]C1: -85 ± 2, 122 ± 2
- C/C=C/CF.CC#[O+] → CC1=[O+][C@H](C)[C@H]1CF: -40 ± 2, 71 ± 2